Easiest reactions found, calculated (gas phase, no zero-point energy; ±2 kJ/mol)

C[C@@]12N=C1[C@H]2Cl
1. [C-]#[N+]/C(C)=C\Cl; Ea = 2 kJ/mol; reaction energy -232 kJ/mol


C=C/C=C/C=C\S(C)(=O)=O
1. C=CC1C=CC=S(C)(=O)O1; Ea = 157 kJ/mol; reaction energy +147 kJ/mol